Calculated reactions, lowest barriers found (gas phase, no zero-point energy; reactants and products apart; closed-shell steps only; ±0.6 kcal/mol)

{"reactant": "CC(C)[SiH2]N.CSC(N)C=N", "reactions_kcal_mol": [{"product": "CS[C@H](N)/C=N/[Si@@H](N)C(C)C.[H][H]", "barrier": 41, "reaction_energy": -10}, {"product": "CS[C@H](N)[C@H](N)N[SiH2]C(C)C", "barrier": 49, "reaction_energy": -17, "type": "addition"}, {"product": "CC(C)[SiH](N)N.CSCC=N", "barrier": 81, "reaction_energy": -32}]}
{"reactant": "C[C@H]1CN[C@@](N)(S)O1", "reactions_kcal_mol": [{"product": "C[C@H]1C[NH2+][C@@](N)([S-])O1", "barrier": 29, "reaction_energy": 15, "type": "[1,3] hydrogen shift"}, {"product": "CC(O)CNC(N)=S", "barrier": 29, "reaction_energy": -14}, {"product": "C[C@H]1CN[C@@]([NH3+])([S-])O1", "barrier": 30, "reaction_energy": 17, "type": "[1,3] hydrogen shift"}, {"product": "CC(O)CNC(=N)S", "barrier": 43, "reaction_energy": 0}]}
{"reactant": "CO/N=C(/C)C(=N)N", "reactions_kcal_mol": [{"product": "CC#N.COC(=N)N", "barrier": 63, "reaction_energy": -31}, {"product": "C=C(NOC)C(=N)N", "barrier": 66, "reaction_energy": 11, "type": "[1,3] hydrogen shift"}]}